Substituent effects on [R]C1C=CCCC1, calculated (electronic energies, gas phase; closed-shell steps only; lowest routes found)

R = chloromethyl: ClCC1C=CCCC1 → CC/C=C\C=C\CCl

R,barrier / kJ/mol,reaction energy / kJ/mol
2-furyl,386 ± 9,55 ± 2
silyl,397 ± 9,63 ± 2
tert-butyl,405 ± 9,62 ± 2
chloromethyl,408 ± 9,74 ± 2
cyclobutyl,412 ± 9,70 ± 2
carboxymethyl,412 ± 9,75 ± 2